Calculated relative energies of isomers, kcal/mol (gas phase, electronic energies; best shapes found; machine-learned potential)

isomer,energy
C=CC(=O)C#COC,0.0
COC=C=C1C=CO1,22.2 ± 0.3
COC#CC1=CCO1,27.6 ± 0.3
COC#C[C-]1CC=[O+]1,68.8 ± 2.0

isomer,energy
C=C(C)C(=C)CNO,0.0
CC(C)=C(C)CN=O,2.4 ± 0.6
C=C(C)C1(C)CN1O,8.6 ± 0.6
CC1(C)ON2CC21C,9.8 ± 0.6

isomer,energy
C=C1CC[C@H](C)[C@@H]1CCl,0.0
CCC(C)C=C=CCCl,26.4 ± 0.6
C#C[C@@H](CCl)[C@@H](C)CC,27.8 ± 0.6

isomer,energy
CSCC1=NCCS1,0.0
C=C/N=C(\S)CSC,21.5 ± 0.6
CSCC(=S)N1CC1,31.2 ± 0.6
CS/C=C(\S)N1CC1,41.5 ± 0.6

isomer,energy
CC/C=C(\C#N)C(Cl)OC,0.0
CC/C=C(C=O)/C(Cl)=N/C,0.3 ± 0.7
C=CC(=C=NC)C(Cl)OC,30.5 ± 0.7
C/N=C1/CC=C1C(Cl)OC,34.1 ± 0.7
C=N[C]/C(=C\C)C(Cl)OC,50.9 ± 0.7

isomer,energy
C[C@@H]1CP(Cl)O[C@H]1C,0.0
C[C@@H]1OPC[C@H]1CCl,29.3 ± 0.6
C/C=C(\CCl)CPO,38.6 ± 0.6
C=CC(CCl)CPO,42.6 ± 0.6
CC(=O)C(CP)CCl,45.5 ± 0.6
C=COPCCCCl,51.9 ± 0.6
C[C@H](O)[C@@H](C=P)CCl,58.1 ± 0.6

isomer,energy
CC[C@@H]1N=N[C@@](C)(F)O1,0.0
C/C(F)=N/NC(C)C=O,11.8 ± 0.6
C/C(F)=N\NC(C)C=O,15.3 ± 0.6
C/C=C\OC(C)(F)N=N,27.7 ± 0.6

isomer,energy
C=NC(F)CC#N,0.0
N=C1CN=CC1F,5.6 ± 0.5
FC1C=NCN=C1,7.1 ± 0.5
C=NC(C#N)CF,8.7 ± 0.5
C=NCC(F)C#N,10.2 ± 0.5
C=NCC1=NC1F,42.5 ± 0.5
C=NCN=C=CF,47.5 ± 0.5

isomer,energy
C#C[C@@H]1N(C)O[C@@]1(C)OO,0.0
C#C/C(=C(/C)OO)N(C)O,3.0 ± 0.7
C=C=CN(C)OC(=C)OO,9.5 ± 0.7

isomer,energy
C[PH+](C)C=N,0.0
CP(C)C=[NH2+],0.5 ± 0.3
CP1CC1[NH3+],5.9 ± 0.4